Calculated reactions, lowest barriers found (gas phase, no zero-point energy; reactants and products apart; machine-learned potential)

C=N/N=C(\C)S.C=NC/C=C/C
1. C=N/C=C\[C@H](C)[C@](C)(S)NN=C; Ea = 154 ± 4 kJ/mol, reaction energy -61 ± 4 kJ/mol
2. C=NC/C(=C/C)C/N=N/C(C)S; Ea = 297 ± 4 kJ/mol, reaction energy -57 ± 4 kJ/mol

* * *

CC1=CSCC(C)S1
1. C=CC.CC(=S)C=S; Ea = 208 ± 3 kJ/mol, reaction energy 175 ± 2 kJ/mol
2. C=CCSCC(C)=S; Ea = 234 ± 2 kJ/mol, reaction energy 105 ± 2 kJ/mol
3. C[C@H]1CS[C][C@@H](C)S1; Ea = 263 ± 2 kJ/mol, reaction energy 192 ± 2 kJ/mol
4. C/C=C/S/C=C(/C)S; Ea = 296 ± 9 kJ/mol, reaction energy 83 ± 2 kJ/mol
5. C=C(C)S/C(C)=C\S; Ea = 305 ± 9 kJ/mol, reaction energy 80 ± 2 kJ/mol
6. C=C(C)SC(C)C=S; Ea = 319 ± 2 kJ/mol, reaction energy 88 ± 2 kJ/mol
7. C/C=C\SCC(C)=S; Ea = 320 ± 2 kJ/mol, reaction energy 78 ± 2 kJ/mol